Isomers, calculated energies in kcal/mol (gas phase, electronic energies; best shapes found; machine-learned potential, ±0.5 kcal/mol)

isomer,energy
C=Cc1cc(Br)n[nH]1,0.0
C=Cc1cc(Br)[nH]n1,0.3
C=CC1=CC(Br)N=N1,26.2

---

isomer,energy
O=C1CC(S)CO1,0.0
CC(=S)COC=O,15.8
C=C(S)COC=O,19.5
OC1CC(=S)CO1,19.6
OC1CC(S)=CO1,21.0
C=C1COC(O)S1,23.9
C=C(CO)SC=O,26.1
S=C1COCOC1,34.5